Computed reactions and their energies (electronic energies, gas phase; relative to the pair in contact; products in contact; machine-learned potential, ±0.9 kcal/mol)

C=[N+]([O-])[O-:2].COC(=O)[CH2:1][Si](C)(C)Cl → C=[N+]([O-])[OH:2].CO/C([O-])=[CH:1]/[Si](C)(C)Cl (hydrogen transfer between molecules): broken C1–H3; formed H3–O2; reaction energy 12.2 kcal/mol

COC(=O)[CH2:1][Si](C)(C)Cl.[O-][N+]([O-])=[CH2:2] → CO/C([O-])=[CH:1]/[Si](C)(C)Cl.O=[N+]([O-])[CH3:2] (hydrogen transfer between molecules): broken C1–H3; formed H3–C2; reaction energy -1.6 kcal/mol

COC(=O)C[Si](C)(Cl)[CH3:1].[O-][N+]([O-])=[CH2:2] → COC(=O)C[Si](C)(Cl)[CH2-:1].O=[N+]([O-])[CH3:2] (hydrogen transfer between molecules): broken C1–H3; formed H3–C2; reaction energy 20.8 kcal/mol

CO[C:3](C[Si:1](C)(C)[Cl:2])=[O:4].[O-][N+:6](=[CH2:5])[O-:7] → CO[C:3](C[Si:1](C)(C)[O:4][CH2:5][N:6]=O)=[O:7].[Cl-:2] (exchange): broken Si1–Cl2, C3–O4, N6–O7; formed Si1–O4, C3–O7, O4–C5; reaction energy -31.2 kcal/mol